Isomers, calculated energies in kcal/mol (gas phase, electronic energies; best shapes found; machine-learned potential, ±0.7 kcal/mol)

isomer,energy
CC(=O)N(CF)CC(=O)O,0.0
CC(=O)CN(CF)C(=O)O,1.8
C/C(O)=C\N(CF)C(=O)O,13.5

isomer,energy
CS(=O)(=O)N(Br)C(=O)O,0.0
CS(=O)(=NBr)OC(=O)O,24.4
C=S(=O)(O)N(Br)C(=O)O,41.9